Loss of ethane, calculated barrier and reaction energy (gas phase, electronic energies; products apart; closed-shell steps only; machine-learned potential)

(barrier, reaction energy; kcal/mol)
CCC(O)(OC)SCO[SiH2]C → CC.COC(=O)SCO[SiH2]C: 85.5 ± 0.8, -4.5 ± 0.8
CCC(N)(N)CSC → CC.CSCC(=N)N: 91.2 ± 0.6, 7.1 ± 0.6
C=C(C)C(F)(CC)C(=N)CC → C=C(C)C(F)(C#N)CC.CC: 107.5 ± 2.1, 9.9 ± 0.8
CC/C(O)=C(\CC)C(C)S → CC.CCC(=C=O)C(C)S: 91.0 ± 0.7, 18.1 ± 0.7
CCC(O)/C=C/C(=O)C(C)=O → CC.CC(=O)C(=O)/C=C/C=O: 92.5 ± 0.5, 14.2 ± 0.5
CCC/C(CC)=N/N → CC.CCCC#[N+][NH-]: 82.8 ± 0.6, 44.5 ± 0.6
CCC/C(CC)=C(\O)PC → C=C(CC)C(=O)PC.CC: 68.4 ± 0.7, 10.0 ± 0.7
CCC(N)(N)CSC → CC.CSC=C(N)N: 93.2 ± 0.6, 13.2 ± 0.6
CCC(O)(O)CC(=O)Br → CC.O=C(O)CC(=O)Br: 84.8 ± 0.6, 4.0 ± 0.6
CCP1C=C[C@@H](C)[C@@H]1O → CC.CC1=CC=PC1O: 62.7 ± 0.7, 19.2 ± 0.6
CCC(N)B1CN=CCN1C → CC.CN1CC=NCB1C=N: 101.9 ± 0.8, 17.7 ± 0.8
CCC(C)(CC)/C(C)=C(/C)F → C=C(CC)/C(C)=C(/C)F.CC: 78.2 ± 2.2, 17.5 ± 0.8